Calculated reaction energies (electronic energies, gas phase; reactants and products apart; machine-learned potential)

**C=[N+](C)[O-].S=C=NCc1cccs1**
1. CN([O-])CN(C#[S+])Cc1cccs1; reaction energy 22.8 ± 2.3 kcal/mol
2. C=C1SC=CC1ON(C)CN=C=S; reaction energy 2.7 ± 0.9 kcal/mol

---

**C=C(C)CN=C=S.O**
1. C=C(C)CNC(O)=S; reaction energy -17.9 ± 0.6 kcal/mol
2. C=C(C)C/N=C(\O)S; reaction energy -0.4 ± 0.6 kcal/mol
3. CC(C)(O)CN=C=S; reaction energy -17.7 ± 0.6 kcal/mol
4. CC(CO)CN=C=S; reaction energy -11.2 ± 0.6 kcal/mol

---

**CS.S=C=NCBr**
1. CS/C(S)=N\CBr; reaction energy -5.8 ± 0.5 kcal/mol
2. Br.CSCN=C=S; reaction energy -5.6 ± 0.5 kcal/mol
3. SC/C(S)=N\CBr; reaction energy -5.5 ± 0.5 kcal/mol

---

**NCN=C=S.[SiH4]**
1. NCN([SiH3])C=S; reaction energy -31.4 ± 0.4 kcal/mol
2. [H][H].[SiH3]NCN=C=S; reaction energy -5.4 ± 0.4 kcal/mol

---

**C/C(S)=N\C#N.CC(Cl)=C1CC1**
1. C=C(S)N(C#N)C(C)(Cl)C1CC1; reaction energy -14.9 ± 0.8 kcal/mol
2. C[C@]1(S)N=C=NC2(CC2)[C@]1(C)Cl; reaction energy 0.3 ± 0.9 kcal/mol
3. C[C@@]1(Cl)C2(CC2)N=C=N[C@]1(C)S; reaction energy 1.9 ± 0.9 kcal/mol

---

**C[C@H](N)[C@H]1CCC1=S**
1. C/C(N)=C/CCC=S; reaction energy -3.5 ± 0.6 kcal/mol
2. C/C=C1/CCC1=S.N; reaction energy 13.3 ± 0.6 kcal/mol
3. CC(N)C1=C(S)CC1; reaction energy 5.5 ± 0.6 kcal/mol
4. C=C(S)C(=C)C(C)N; reaction energy 1.1 ± 0.6 kcal/mol
5. C=CC1CCC1=S.N; reaction energy 18.5 ± 0.6 kcal/mol

---

**C=P.CC(=O)CCN=C=S**
1. CPO/C(C)=C\CN=C=S; reaction energy -24.4 ± 0.7 kcal/mol
2. C=C(CCN=C=S)OPC; reaction energy -22.7 ± 0.7 kcal/mol
3. CC(=O)C/C=N/C(=S)CP; reaction energy -13.5 ± 0.7 kcal/mol
4. C=C(CCN=C=S)OCP; reaction energy -1.2 ± 0.7 kcal/mol

---

**B.S=C=NCc1ccc(Cl)cc1**
1. BC1C=C(CN=C=S)CC=C1Cl; reaction energy -2.5 ± 0.9 kcal/mol
2. B[C@@]1(CN=C=S)C=C[C@H](Cl)C=C1; reaction energy -0.8 ± 0.9 kcal/mol

---

**CSCN=C=S.c1c[nH]cn1**
1. CSC/N=C(/[S-])n1cc[nH+]c1; reaction energy 13.6 ± 0.8 kcal/mol
2. CS/C=N\C(=S)C1NC=CN1; reaction energy 21.0 ± 0.8 kcal/mol
3. CSC/N=C(/S)C1C=NC=N1; reaction energy 14.8 ± 0.8 kcal/mol

---

**CN=C=C(C)C(C)O**
1. CC#CNC.CC=O; reaction energy 28.0 ± 0.6 kcal/mol
2. C/C=C(C)\C(O)=N/C; reaction energy -20.3 ± 0.6 kcal/mol
3. CC=C=NC.CC=O; reaction energy 15.5 ± 0.6 kcal/mol
4. CC1=[C-][NH+](C)CC1O; reaction energy 35.4 ± 0.6 kcal/mol

---

**C1=CCC=C1.N#Cc1ccc(CN=C=S)cc1**
1. N#C[C@@]12C=C[C@@](CN=C=S)(C=C1)[C@H]1C=CC[C@H]12; reaction energy 2.6 ± 1.2 kcal/mol
2. N#Cc1ccc(CN(C=S)C2C=CC=C2)cc1; reaction energy -8.8 ± 1.2 kcal/mol

---

**C=C(C=O)OC1CN1**
1. C1=NC1.CC(=O)C=O; reaction energy 17.0 ± 0.6 kcal/mol
2. C=CNCC(=O)C=O; reaction energy -23.5 ± 0.6 kcal/mol
3. C=C(C=O)O/C=N/C; reaction energy -17.6 ± 0.6 kcal/mol
4. C=C(C=O)OCC=N; reaction energy -14.2 ± 0.6 kcal/mol
5. C1=NC1.C=C(O)C=O; reaction energy 19.2 ± 0.6 kcal/mol
6. C=C=CO.O=C1CN1; reaction energy 35.2 ± 0.6 kcal/mol